Computed activation energies (electronic energies, gas phase; closed-shell steps only; ±0.6 kcal/mol)

C=C=C(N)C(Br)/N=C\N
  C=C=C(N)/C=N\C=[NH2+].[Br-]   barrier 13 kcal/mol  (dissociation)
  C=C[C@]1(N)[C@H](Br)N1C=N   barrier 32 kcal/mol
  C=CC(=[NH2+])/C=N\C=N.[Br-]   barrier 37 kcal/mol  (loss of bromide)
  NC#CCC(N)/N=C/Br   barrier 50 kcal/mol  ([3,3] sigmatropic shift)
  C=CC(=N)C(Br)/N=C\N   barrier 56 kcal/mol  ([1,3] hydrogen shift)
  C=C=CN.N=C/N=C/Br   barrier 61 kcal/mol
  C#C[C@]1(N)[C@@H](Br)N1CN   barrier 63 kcal/mol

CC1CCC(=C=O)CC1
  C=C(C)CCC(=C)C=O   barrier 75 kcal/mol
  O=C[C@@]12CC[C@@H](CC1)C2   barrier 85 kcal/mol
  C[C@H]1CCC2=C(O)[C@@H]2C1   barrier 102 kcal/mol
  CC12CCC(=C1O)CC2   barrier 130 kcal/mol